Isomers, calculated energies in kJ/mol (electronic energies, gas phase; best shapes found; from a machine-learned potential, ±2 kJ/mol)

| isomer | energy |
|---|---|
| N[C@H]1CC(=O)C[C@H]1N | 0 |
| C[C@H](N)[C@H]1CC(=O)N1 | 20 |
| C[C@H](N)[C@H](N)C=C=O | 87 |
| C[C@H](N)[C@H]([NH3+])C#C[O-] | 237 |